Loss of propene, calculated (electronic energies, gas phase; closed-shell steps only; machine-learned potential, ±0.5 kcal/mol)

barrier in kcal/mol
CC[C@H](C)OC[C@H](C)[SiH3]>>C=CC.CCC(C)O[SiH3]  39.0
CC(C)SC(=N)F>>C=CC.NC(F)=S  45.0
C=CCC(N)(N)OC>>C=CC.COC(=N)N  57.3
CC(C)SC(=N)F>>C=CC.N=C(F)S  65.6
C=CC/C(C)=C/N>>C=CC.CC#CN  74.9
CC(C)N(P)SN>>C=CC.NSNP  76.5